Calculated reactions, lowest barriers found (gas phase, electronic energies; relative to separate molecules; products apart, ions in contact; closed-shell steps only; from a machine-learned potential)

**CCCS(=O)(=O)Cl.c1c[nH]cn1**
1. CCCS(=O)(O)(Cl)n1ccnc1; ΔE +42.9 ± 0.8 kcal/mol   barrier 52.6 ± 0.9 kcal/mol
2. C1=NC=NC1.CCC=S(=O)=O.Cl; ΔE +53.3 ± 0.9 kcal/mol   barrier 61.4 ± 0.9 kcal/mol
**O=S(=O)(Cl)CC(F)(F)F.c1c[nH]cn1**
1. O=S(=O)(CC(F)(F)F)n1cc[nH+]c1.[Cl-]; ΔE +0.9 ± 1.0 kcal/mol   barrier 30.8 ± 1.0 kcal/mol
2. O=S(Cl)(=CC(F)(F)F)OC1CN=CN1; ΔE +42.4 ± 1.0 kcal/mol   barrier 47.1 ± 1.0 kcal/mol
3. O=S([O-])(Cl)=CC(F)(F)F.c1c[nH+]c[nH]1; ΔE +14.9 ± 1.0 kcal/mol   barrier 60.4 ± 1.0 kcal/mol
4. O=S(O)(Cl)(CC(F)(F)F)n1ccnc1; ΔE +48.2 ± 1.0 kcal/mol   barrier 61.3 ± 1.0 kcal/mol
5. O=S(O)(Cl)(CC(F)(F)F)c1ncc[nH]1; ΔE +35.9 ± 1.0 kcal/mol   barrier 75.9 ± 1.0 kcal/mol
**O=S(=O)(Cl)CS.c1c[nH]cn1**
1. Cl.O=S(=O)(CS)n1ccnc1; ΔE -0.1 ± 0.8 kcal/mol   barrier 45.7 ± 0.8 kcal/mol
2. O=S([O-])(Cl)=CS.c1c[nH+]c[nH]1; ΔE +20.4 ± 0.8 kcal/mol   barrier 62.0 ± 0.8 kcal/mol
**C=CC(=C)C.CCS(=O)(=O)Cl**
1. C=CC(C)(C)OS(=O)(Cl)=CC; ΔE +34.2 ± 0.8 kcal/mol   barrier 52.3 ± 0.8 kcal/mol
2. C=C(C)C(C)OS(=O)(Cl)=CC; ΔE +31.4 ± 0.8 kcal/mol   barrier 54.6 ± 0.8 kcal/mol
3. C=C(C)C1COS1(=O)(Cl)CC; ΔE +24.5 ± 0.8 kcal/mol   barrier 62.5 ± 2.2 kcal/mol
4. C=CC(C)COS(=O)(Cl)=CC; ΔE +35.9 ± 0.8 kcal/mol   barrier 71.0 ± 0.8 kcal/mol
5. C=C/C(C)=C\S(=O)(O)(Cl)CC; ΔE +31.2 ± 0.8 kcal/mol   barrier 86.3 ± 0.9 kcal/mol
**C=CC(=C)C.O=S(=O)(Cl)CCCl**
1. C=CC(C)(C)OS(=O)(Cl)=CCCl; ΔE +30.6 ± 0.8 kcal/mol   barrier 46.8 ± 0.8 kcal/mol
2. C=C(C)C(C)OS(=O)(Cl)=CCCl; ΔE +28.1 ± 0.8 kcal/mol   barrier 50.3 ± 0.8 kcal/mol
3. C=C(C)C(Cl)CS(=O)(=O)CCCl; ΔE -16.9 ± 0.8 kcal/mol   barrier 54.0 ± 0.9 kcal/mol
4. C/C=C(/C)CC(Cl)CS(=O)(=O)Cl; ΔE -22.8 ± 0.8 kcal/mol   barrier 54.6 ± 2.2 kcal/mol
5. CC1=CC[O+]=S(=O)(CCCl)C1.[Cl-]; ΔE +15.1 ± 0.8 kcal/mol   barrier 59.4 ± 0.9 kcal/mol
6. C=C(C)C1COS1(=O)(Cl)CCCl; ΔE +26.4 ± 0.8 kcal/mol   barrier 63.9 ± 2.2 kcal/mol
7. C=C[C@H](C)C[C@H](Cl)CS(=O)(=O)Cl; ΔE -18.8 ± 0.8 kcal/mol   barrier 83.4 ± 0.9 kcal/mol
**C=CC(=C)C.CC(=O)OCS(=O)(=O)Cl**
1. C=C(C)C(C)CC(=O)OCS(=O)(=O)Cl; ΔE -20.3 ± 1.0 kcal/mol   barrier 56.2 ± 2.3 kcal/mol
2. C=CC(=C)CS(=O)(O)(Cl)COC(C)=O; ΔE +35.0 ± 1.0 kcal/mol   barrier 59.5 ± 1.0 kcal/mol